Isomers, calculated energies in kJ/mol (electronic energies, gas phase; best shapes found; ±2 kJ/mol)

C/C=C/CC(=N)N  0
C=CC(C)=C(N)N  26
CC1=CCC1(N)N  81
CC1=C[CH-]C1(N)[NH3+]  364

C=CC(C)(F)CCO  0
C/C(=C/CF)CCO  16
CC1(CCF)CCO1  39

C=C/C(C#N)=C/C  0
C=C/C(C#N)=C\C  7
CC1CC=C1C#N  46
C=CCC=C=C=N  195

COC1=CCOC1=N  0
C/[NH+]=C1/OCC=C1[O-]  25
CO/C(C#N)=C/CO  38
CO/C=C/COC#N  89
COC(=C=N)/C=C\O  132

C=C(C)CC(F)/C=C/C  0
C=C[C@@H](C(=C)C)[C@@H](C)F  8
C=C[C@@H]1[C@H](F)CC1(C)C  15

CCN1CO[C@@](C)(OC)[C@@H]1F  0
CCN(C)C(F)C(=O)COC  69
CCN(C)/C(F)=C(\CO)OC  113
CCN(C)[C@@H](F)[C@@]1(OC)CO1  124

COC1(Br)NC(=O)CC1=O  0
COC(C)(N=C=O)C(=O)Br  29
COC1(C(=O)Br)CC(=O)N1  65
COC1(C(=O)Br)CC(O)=N1  132

N/C=C(\F)CC=C=O  0
N/C=C(\F)C1CC1=O  74
N/C=C(\F)C1C=C1O  168
N/C=C(F)/C=C/[C]O  176
N[C][C@@H](F)[C@H]1C=C1O  288

C[C@@]1(O)CN[C@H](N)O1  0
CC(O)(O)C/N=C/N  7
CC(O)(O)CNC=N  9
CC(=O)CNC(N)O  19

CC[C@@](O)(F)[C@@H](C)CCl  0
CC[C@@H](Cl)[C@@](C)(F)CO  22
C[C@@H](CCl)[C@@](C)(F)CO  28